Loss of hydrogen chloride, calculated barrier and reaction energy (gas phase, no zero-point energy; reactants and products apart; closed-shell steps only; machine-learned potential)

(barrier, reaction energy; kcal/mol)
CCOC(O)(Cl)CC → CCOC(=O)CC.Cl: 15.1 ± 0.6, -5.6 ± 0.6
ClOC1CO1.NC(S)CO → Cl.N=CCO.SOC1CO1: 21.8 ± 0.7, -9.3 ± 0.7
CSN[C@@]1(Cl)NO[C@@H]1O → CSNC1=NOC1O.Cl: 26.8 ± 0.6, 10.0 ± 0.7
C[C@@]1(S)CN[C@H]1Cl → CC1(S)C=NC1.Cl: 27.6 ± 0.5, 18.1 ± 0.5
SC(Cl)OCC1=CC1 → Cl.S=COCC1=CC1: 27.8 ± 0.6, 2.4 ± 0.6
CC[C@@H]1N(C)[C@H](Cl)N[C@@]1(F)Cl → CC[C@H]1C(F)=N[C@@H](Cl)N1C.Cl: 28.3 ± 0.8, 10.6 ± 0.8
CC(C)C(N)(Cl)C(=O)Cl → CC(C)C(=N)C(=O)Cl.Cl: 31.2 ± 0.7, 14.7 ± 0.6
CCCC(C)(Cl)BOC → CC/C=C(/C)BOC.Cl: 40.4 ± 0.7, 16.3 ± 0.6
CC/C(=C(/O)Cl)C1SS1 → CCC(=C=O)C1SS1.Cl: 49.4 ± 0.6, 13.6 ± 0.6
C=CC(C)(F)Cl → C=CC(=C)F.Cl: 50.7 ± 0.4, 17.1 ± 0.4
CC(O)/C=C(\S)Cl → CC(O)C=C=S.Cl: 53.6 ± 0.5, 15.7 ± 0.5
C[C@@H](O)[C@@H](C)NCl → CC(=N)C(C)O.Cl: 55.5 ± 2.1, -16.8 ± 0.5
C=C[C@@H](C)[C@@H](BC)C(Cl)Cl → C=CC(C)/C(BC)=C/Cl.Cl: 58.5 ± 0.7, 14.8 ± 0.7
C=CC(=C)C(C)CCl → C=CC(=C)C(=C)C.Cl: 58.7 ± 0.6, 15.8 ± 0.6
C/N=C(/CCCl)O/C=C\NC → C=C/C(=N/C)O/C=C\NC.Cl: 59.7 ± 0.8, 18.7 ± 0.8